Calculated barriers (gas phase, electronic energies; relative to separate molecules; closed-shell steps only; machine-learned potential)

C(C(=[CH2:2])[N:3]=[CH2:4])[BH2:1].CS[c:5]1onc(C)[cH:6]1>>CS[C@:5]12ON=C(C)[C@H:6]1[CH2:4][N+:3]1=C(C[BH2-:1]1)[CH2:2]2
formed B1-N3, C2-C5, C4-C6
activation energy 106 ± 4 kJ/mol


C=C(O)[C:1](C)([N:2]=O)[SiH2:3]C>>C=C(O)/[C:1](C)=[N+:2](\[O-])[SiH2:3]C
broken C1-Si3; formed N2-Si3
activation energy 52 ± 3 kJ/mol

C=[C:1]([OH:2])[C:3](C)(N=[O:4])[SiH2]C>>C=[C:1]=[O:2].C[SiH2]/[C:3](C)=N\[OH:4]
broken C1-C3, O2-H5; formed O4-H5
activation energy 128 ± 3 kJ/mol

C=[C:1]([OH:2])[C:3](C)(N=[O:4])[SiH2]C>>C=[C:1]=[O:2].C[SiH2]/[C:3](C)=N/[OH:4]
broken C1-C3, O2-H5; formed O4-H5
activation energy 150 ± 3 kJ/mol

C[SiH2]C(C)(N=O)C(=[CH2:1])[OH:2]>>C[SiH2]C(C)(N=O)C([CH3:1])=[O:2]
broken O2-H3; formed C1-H3
activation energy 236 ± 3 kJ/mol

C[SiH2][C:3](C)(N=[O:4])[C:2](O)=[CH2:1]>>C[SiH2]/[C:3](C)=N/[OH:4].O[C:2]#[CH:1]
broken C1-H5, C2-C3; formed O4-H5
activation energy 300 ± 3 kJ/mol


CC(O)(CCl)[C:3](C(=[CH2:1])[OH:2])=[O:4]>>C[C@](O)(CCl)[C@@:3]1([OH:4])C(=[O:2])[CH2:1]1
broken O2-H5; formed C1-C3, O4-H5
activation energy 185 ± 3 kJ/mol

CC(O)(C(=O)[C:2](O)=[CH2:1])[CH2:3]Cl>>C[C@@]1(O)C(=O)[C@:2](O)([CH3:1])[CH:3]1Cl
broken C3-H4; formed C1-H4, C2-C3
activation energy 246 ± 9 kJ/mol

CC(O)(CCl)C(=O)C(=[CH2:1])[OH:2]>>CC(O)(CCl)C(=O)C([CH3:1])=[O:2]
broken O2-H3; formed C1-H3
activation energy 272 ± 3 kJ/mol

C=[C:1]([OH:2])[C:3](=O)C(C)(O)CCl>>C=[C:1]=[O:2].CC(O)(CCl)[CH:3]=O
broken C1-C3, O2-H4; formed C3-H4
activation energy 399 ± 3 kJ/mol

C=C(O)[C:1](=O)[C:2](C)(CCl)[OH:3]>>C=C(O)[CH:1]=O.C[C:2](CCl)=[O:3]
broken C1-C2, O3-H4; formed C1-H4
activation energy 402 ± 3 kJ/mol


OB1C[CH:3]([CH2:2][CH3:1])C=[CH:4]1>>OB1C[CH:3]=C[CH2:4]1.[CH2:1]=[CH2:2]
broken C1-H5, C2-C3; formed C4-H5
activation energy 259 ± 2 kJ/mol

C[CH2:1]C1CB(O)[CH:3]=[CH:2]1>>C[C@H:1]1[C@H]2CB(O)[CH2:3][C@H:2]21
broken C1-H4; formed C1-C2, C3-H4
activation energy 350 ± 9 kJ/mol

OB1CC(C[CH3:1])[CH:2]=[CH:3]1>>OB1C[C@@H]2C[CH2:1][C@@H:2]2[CH2:3]1
broken C1-H4; formed C1-C2, C3-H4
activation energy 387 ± 2 kJ/mol

CC[CH:1]1CB(O)[CH:3]=[CH:2]1>>CC[CH2:1]CB(O)[C:3]#[CH:2]
broken C1-C2, C3-H4; formed C1-H4
activation energy 445 ± 9 kJ/mol


NC1=C[CH2:1][O:2][CH2:3][O:4]1>>NC(C=[CH2:1])=[O:4].[O:2]=[CH2:3]
broken C1-O2, C3-O4
activation energy 116 ± 2 kJ/mol

C1OC[CH:2]=C([NH2:1])O1>>C1OC[CH2:2]C(=[NH:1])O1
broken N1-H3; formed C2-H3
activation energy 252 ± 2 kJ/mol

NC1=[CH:1]CO[CH2:2][O:3]1>>NC([CH:1]1CO[CH2:2]1)=[O:3]
broken C2-O3; formed C1-C2
activation energy 262 ± 9 kJ/mol

C1=[C:2]([NH2:1])[O:3]COC1>>C(COC[OH:3])=[C:2]=[NH:1]
broken N1-H4, C2-O3; formed O3-H4
activation energy 278 ± 2 kJ/mol

C1=C([NH2:1])OCO[CH2:2]1>>C1=[CH:2]OCOC1=[NH:1].[H:3][H:4]
broken N1-H3, C2-H4; formed H3-H4
activation energy 358 ± 2 kJ/mol


CCO/[CH:1]=C(\C)[CH2:2][O:3][CH2:4]C>>CCO[CH2:1]C(C)=[CH2:2].C[CH:4]=[O:3]
broken C2-O3, C4-H5; formed C1-H5
activation energy 213 ± 2 kJ/mol

CCO/C=C(\C)C[O:1][CH2:2][CH3:3]>>CCO/C=C(\C)C[OH:1].[CH2:2]=[CH2:3]
broken O1-C2, C3-H4; formed O1-H4
activation energy 299 ± 2 kJ/mol


FC[C:1]1=NNC[C@H](CS)[C@@H]1[SH:2]>>FC[C@H:1]1N=[NH+]C[C@H](CS)[C@@H]1[S-:2]
broken S2-H3; formed C1-H3
activation energy 192 ± 3 kJ/mol

FC[C:1]1=[N:2]NC[C@H](CS)[C@@H]1[SH:3]>>FC[C@:1]12[C@H]([C@@H](CS)CN[NH:2]1)[S:3]2
broken S3-H4; formed C1-S3, N2-H4
activation energy 271 ± 3 kJ/mol

F[CH2:1]C1=[N:2]NC[C@H](CS)[C@@H]1S>>F/[CH:1]=C1\[C@@H](S)[C@@H](CS)CN[NH:2]1
broken C1-H3; formed N2-H3
activation energy 311 ± 3 kJ/mol

FCC1=NNC[C@@H:1]([CH2:2][SH:3])[C@H]1S>>FCC1=NNC[CH2:1]C1S.[CH2:2]=[S:3]
broken C1-C2, S3-H4; formed C1-H4
activation energy 352 ± 3 kJ/mol

FCC1=NNC[C@H:1](CS)[C@@H:2]1[SH:3]>>FC/C(=N/NC[CH2:1]CS)[CH:2]=[S:3]
broken C1-C2, S3-H4; formed C1-H4
activation energy 362 ± 3 kJ/mol

FCC1=N[NH:1][CH2:2][C@H](CS)[C@@H:3]1S>>FC/C(N=[NH:1])=[C:3](\S)C(CS)[CH3:2]
broken N1-C2, C3-H4; formed C2-H4
activation energy 443 ± 3 kJ/mol


C/C(N(C)O)=[N:1]\[OH:2]>>C/C(=[N+](/C)O)[NH:1][O-:2]
broken O2-H3; formed N1-H3
activation energy 237 ± 2 kJ/mol

C/C(=N\O)[N:1]([CH3:2])[OH:3]>>C/C(=N\O)[N:1]=[CH2:2].[OH2:3]
broken N1-O3, C2-H4; formed O3-H4
activation energy 267 ± 2 kJ/mol

CN(O)/C([CH3:1])=[N:2]/[OH:3]>>CN(O)C1=[N:2][CH2:1]1.[OH2:3]
broken C1-H4, N2-O3; formed C1-N2, O3-H4
activation energy 301 ± 9 kJ/mol

CN(O)/[C:1](C)=N/[OH:2]>>CN(O)[CH:1](C)N=[O:2]
broken O2-H3; formed C1-H3
activation energy 351 ± 2 kJ/mol